[1,2] hydrogen shift, calculated barrier (gas phase, no zero-point energy; closed-shell steps only; machine-learned potential, ±0.7 kcal/mol)

(barrier; kcal/mol)
CCCC1=NNC1>>CCCC1=[NH+][N-]C1  68.8
CN1CC(C(=N)F)N=CN1>>C[NH+]1CC(C(=N)F)N=C[N-]1  51.9
CN(C)COC(O)Br>>C[NH+](C)[CH-]OC(O)Br  81.7
C=C1NC(S)=C(N)C1(O)O>>C=C1NC([S-])C(=[NH2+])C1(O)O  41.7
CSN/C(C)=N\CC(C)O>>[CH2-][SH+]N/C(C)=N\CC(C)O  73.8
CCCC1=NNC1>>CCCC1[CH-][NH+]=N1  50.4
c1cc(C2CCCO2)ccn1>>[c-]1cc(C2CCCO2)cc[nH+]1  88.2
O=CC=[B-](O)O>>O/[C-]=C\B(O)O  74.9
CNc1n[nH]c(CO)cc1=O>>CNc1[nH+]nc(CO)cc1[O-]  61.2
CCCCCCC(=O)SN>>CCCCCCC([O-])=[SH]#[NH+]  83.8
FC1(F)SCC2=C1C(=S)N2>>FC1(F)[S+]=CC2NC([S-])=C21  54.7
C=C1OCNN=C1C>>C=C1OCN=[NH+][C-]1C  63.2